Lowest calculated barriers found (gas phase, electronic energies; reactants and products apart; ±0.8 kcal/mol)

reaction, barrier, reaction energy (kcal/mol)
C/C(S)=C(\N)Cl.C=C(Cl)C(C)Br>>CC(=S)[C@](N)(Cl)[C@@](C)(Cl)[C@@H](C)Br  22.1  -18.6
C/C(S)=C(\N)Cl.C=C(Cl)C(C)Br>>C/C(SC[C@H](Cl)[C@H](C)Br)=C(\N)Cl  55.0  -25.6
COC1=NC[C@H]2[C@@H](O)[C@H]2O1>>CO[C@]12NC[C@@H]3[C@H](O1)[C@@H]3O2  39.0  1.2
COC1=NC[C@H]2[C@@H](O)[C@H]2O1>>C=NC(=O)OC.OC1C=C1  61.2  42.2